Loss of nitrogen: 6 computed examples (gas phase, electronic energies; products apart; machine-learned potential)

barrier, reaction energy in kJ/mol
CC(Cl)N=[N+]=[N-]>>CC(=N)Cl.N#N  148 ± 2  -240 ± 2
C#CCCCN=[N+]=[N-]>>C#CCCC=N.N#N  175 ± 9  -216 ± 2
CC(CN)N=[N+]=[N-]>>C/N=C/CN.N#N  179 ± 9  -185 ± 2
[N-]=[N+]=NCCCN>>C1C[N-][NH2+]C1.N#N  180 ± 2  3 ± 2
C[C@@H](N=[N+]=[N-])[C@@H]1CO1>>C/C=N\C1CO1.N#N  183 ± 9  -192 ± 2
CC(=O)CCCN=[N+]=[N-]>>C=NCCC(C)=O.N#N  183 ± 9  -186 ± 3